Calculated start, saddle point and product (gas phase, electronic energies; machine-learned potential, ±0.03 eV)

CCC(=O)SN(O)CC → CCC(O)=S.CCN=O

Start (Å)
C -1.283 -3.235 0.941
C -1.184 -1.825 1.518
C -0.037 -1.086 0.876
O 1.118 -1.434 0.958
S -0.532 0.369 0.005
N 1.007 0.709 -0.710
O 1.909 1.187 0.290
C 0.892 1.770 -1.717
C 0.479 3.135 -1.194
H -2.090 -3.786 1.418
H -1.478 -3.199 -0.130
H -0.351 -3.772 1.100
H -0.986 -1.864 2.589
H -2.111 -1.272 1.364
H 2.236 0.348 0.642
H 1.875 1.822 -2.183
H 0.186 1.397 -2.458
H -0.503 3.101 -0.725
H 0.433 3.843 -2.022
H 1.197 3.501 -0.466

Saddle point (Å), 1.05 eV above the start
C -1.263 -3.143 0.937
C -1.321 -1.753 1.573
C -0.356 -0.837 0.884
O 0.872 -0.993 1.204
S -0.925 0.255 -0.262
N 1.182 0.596 -0.968
O 1.890 0.855 0.073
C 1.048 1.795 -1.821
C 0.797 3.097 -1.091
H -1.944 -3.817 1.453
H -1.556 -3.094 -0.111
H -0.258 -3.552 0.999
H -1.034 -1.806 2.624
H -2.325 -1.340 1.498
H 1.513 -0.213 0.741
H 1.999 1.828 -2.358
H 0.262 1.563 -2.539
H -0.150 3.056 -0.556
H 0.757 3.919 -1.806
H 1.589 3.295 -0.374

Product (Å), +0.53 eV from the start
C -1.450 -3.418 1.243
C -1.813 -2.092 1.909
C -1.196 -0.933 1.185
O 0.128 -0.960 1.281
S -2.032 0.204 0.363
N 1.408 0.888 -1.284
O 1.296 1.197 -0.118
C 1.681 2.032 -2.180
C 1.780 3.382 -1.515
H -1.905 -4.247 1.782
H -1.812 -3.440 0.215
H -0.373 -3.562 1.232
H -1.434 -2.080 2.933
H -2.889 -1.951 1.934
H 0.507 -0.202 0.794
H 2.591 1.743 -2.710
H 0.874 1.975 -2.915
H 0.855 3.629 -0.998
H 1.971 4.142 -2.269
H 2.588 3.403 -0.788

Changing bonds at start, saddle and product (Å; atoms numbered as listed): S5-N6 1.73, 2.25, 3.87; O7-H15 0.97, 1.31, 1.85; O4-H15 2.13, 1.11, 0.98